Isomers by computed energy, kcal/mol (gas phase, electronic energies; best shapes found; from a machine-learned potential, ±0.6 kcal/mol)

C[C@H]1CC[C@@](C)(Br)C1  0.0
C=CCCC(C)CBr  18.5
C[C@H]1CC[C@@]1(C)CBr  19.2

---

COC(=O)/C=C/CF  0.0
CO/C(O)=C\C=C/F  23.6
COC1=CC(CF)O1  40.8
COC(O)=C=CCF  47.0